Cycloaddition, calculated (electronic energies, gas phase; relative to separate molecules; machine-learned potential, ±0.9 kcal/mol)

barrier, reaction energy in kcal/mol
COc1ccc(C(C)=O)cc1.O=[O+][O-]>>COC1=C[C@H]2OOO[C@@]2(C(C)=O)C=C1  12  -22
C#[N+][O-].CC(=O)c1ccccc1>>CC(=O)[C@]12C=CC=C[C@H]1C=NO2  18  -10
CC(=O)c1ccc(C(F)(F)F)cc1.O=[O+][O-]>>CC(=O)[C@]12C=CC(C(F)(F)F)=C[C@H]1OOO2  13  -20
CC(=O)c1ccc(C(F)(F)F)cc1.O=[O+][O-]>>CC(=O)C1=C[C@H]2OOO[C@@]2(C(F)(F)F)C=C1  18  -20
CC(=O)c1ccc(N)cc1.O=[O+][O-]>>CC(=O)[C@]12C=CC(N)=C[C@H]1OOO2  12  -20
CC(=O)Oc1ccccc1.O=[O+][O-]>>CC(=O)OC1=CC=C[C@H]2OOO[C@@H]12  13  -23
CC(=O)Oc1ccccc1.O=[O+][O-]>>CC(=O)O[C@]12C=CC=C[C@H]1OOO2  14  -28
C#[N+][O-].O=CCc1ccccc1>>O=CC[C@]12C=CC=C[C@H]1C=NO2  21  -13
C=[N+](C)[O-].CC(=O)c1ccc(C(F)(F)F)cc1>>CC(=O)[C@]12C=CC(C(F)(F)F)=C[C@H]1ON(C)C2  24  5